Isomers by computed energy, kcal/mol (gas phase, electronic energies; best shapes found)

isomer,energy
CC(=O)[C@@H](C)[C@@H](C)O,0.0
C=C(O)[C@@H](C)[C@@H](C)O,11.9 ± 0.3
C[C@H]1O[C@@](C)(O)[C@H]1C,13.1 ± 0.3
C[C@H]1[C@H](O)C[C@@]1(C)O,17.9 ± 0.3

isomer,energy
C=CC(=O)CC1(C)C=CNC1,0.0
C=C1OC[C@@H]1[C@@H]1C=C(C)CN1,20.7 ± 0.8
CC1(CC2=CCO2)C=CNC1,25.7 ± 0.8

isomer,energy
C=C=C=C(F)/C(C)=C(/C)N,0.0
C=C=C=C(F)C(=C)C(C)N,7.8 ± 0.7
C=C1N[C@H](C)[C@]2(C)C(F)=C12,23.5 ± 0.8
C#CC1=C(F)[C@@]1(C)[C@@H](C)N,36.3 ± 0.7

isomer,energy
C[C@@H]1CC[C@H](S)[C@@H]1Cl,0.0
CC[C@H](C=S)[C@@H](C)Cl,11.3 ± 0.6
CC[C@@H](C)[C@@H](Cl)C=S,12.4 ± 0.6
CCC(C)/C(Cl)=C\S,12.9 ± 0.6